Isomers by computed energy, kJ/mol (electronic energies, gas phase; best shapes found; ±3 kJ/mol)

| isomer | energy |
|---|---|
| CC[C@@]1(N)OCS[C@@H]1O | 0 |
| CCC(=N)C(O)SCO | 32 |
| CCC(N)(C=O)OCS | 50 |